Substituent effects on [R]CN=C=N with vinyl alcohol (addition), computed (electronic energies, gas phase; relative to separate molecules; lowest routes found; machine-learned potential, ±0.7 kcal/mol)

R = cyclopropyl: C=CO.N=C=NCC1CC1 → CC(O)N(C#N)CC1CC1

| R | barrier relative to R = H (kcal/mol) | reaction energy (kcal/mol) |
|---|---|---|
| tert-butyl | -0.6 | -26.4 |
| trifluoromethoxy | -4.9 | -27.2 |
| silyl | 0.2 | -26.8 |
| isopropyl | 0.4 | -27.4 |
| methoxy | -7.3 | -28.5 |
| ethyl | 0.2 | -26.7 |
| H | 0.0 | -28.2 |
| cyclopropyl | 0.3 | -27.8 |
| dimethylamino | -0.1 | -27.6 |
| cyanomethyl | 0.0 | -25.9 |
(R = H: 27.5 kcal/mol)